Computed reactions and their energies (gas phase, electronic energies; reactants and products apart; ±3 kJ/mol)

CC[C:1](C)([CH2:2][Cl:3])[P:4](C)C>>CC[C:1](C)([CH2:2][P:4](C)C)[Cl:3]
broken C1–P4, C2–Cl3; formed C1–Cl3, C2–P4
ΔE -19 kJ/mol

CC[C:1](CCl)([CH3:2])[P:3](C)C>>CC[C:1](CCl)=[CH2:2].C[PH:3]C
broken C1–P3, C2–H4; formed P3–H4
ΔE +109 kJ/mol

CC[OH:3].OC/C=C\[C:1]#[N:2]>>CC[O:3][C:1](/C=C\CO)=[NH:2]
broken O3–H4; formed C1–O3, N2–H4
ΔE -54 kJ/mol

CC[OH:3].N#C/[CH:2]=[CH:1]\CO>>CC[O:3][CH:2](C#N)[CH2:1]CO
broken O3–H4; formed C1–H4, C2–O3
ΔE -68 kJ/mol

OC/[CH:1]=C\C#[N:2].OC[CH3:3]>>OC[CH:1](C=C=[NH:2])[CH2:3]CO
broken C3–H4; formed C1–C3, N2–H4
ΔE +18 kJ/mol